Computed activation energies (electronic energies, gas phase; machine-learned potential, ±0.5 kcal/mol)

# C=CC#CC(N)=O

| product | barrier (kcal/mol) | kind |
|---|---|---|
| C=CC#CC(=N)O | 46.0 | [1,3] hydrogen shift |
| NC1=C=C=CCO1 | 58.6 | ring closure (ring of 6) |
| C#CC=C.N=C=O | 70.9 | loss of isocyanic acid |
| NCC=C=C=C=O | 72.9 | [1,5] shift of a group |
| C=C=C=C=C=O.N | 76.5 | loss of ammonia |
| C=C/C=C1\OC1=N | 78.5 |  |
| CC=C=C1NC1=O | 80.1 |  |